Calculated relative energies of isomers, kcal/mol (gas phase, electronic energies; best shapes found; ±0.5 kcal/mol)

C=C(Cl)C(=S)S < C=C(S)C(=S)Cl < C=C1SC1(S)Cl < S=C1CC1(S)Cl < S[C@]12C[C@]1(Cl)S2 ≈ S[C@]12C[C@@]1(Cl)S2 < SC1=C(SCl)C1
0.0, 2.0, 17.7, 25.7, 33.0, 33.0, 38.5

BOC(O)CS(C)(=O)=O < [BH3-]OC(=[OH+])CS(C)(=O)=O < [BH3-][OH+]C(=O)CS(C)(=O)=O < [BH3-]OC(=[OH+])CS(=C)(=O)O
0.0, 29.7, 35.5, 71.4

C[C@@H]1C[C@@H](CS)C(C)(C)O1 < C[C@H]1CO[C@H](C)C[C@H]1CS < C=C(C)[C@H](CS)C[C@@H](C)O
0.0, 2.7, 13.6

CN1C=[N+]=CCC1 < C[N+]1=CC(=N)CC1 < C=[N+]1CCC(=N)C1 < C=[N+](C)CCC#N < C=NCCC#[N+]C < C[NH+]1CC=C=NC1
0.0, 1.8, 8.5, 9.9, 22.6, 54.0

C[Si]1(O)CO[SiH2]1 < CO[SiH2][Si](C)=O < C[Si]1(CO)O[SiH2]1 < CO/[SiH]=[Si](/C)O
0.0, 14.4, 21.0, 27.0

O=C1C=C(Cl)CO1 < O=C=CC(Cl)C=O < O=C(Cl)C#CCO < O=C=C=C(Cl)CO
0.0, 24.6, 42.9, 43.7